Isomers by computed energy, kJ/mol (gas phase, electronic energies; best shapes found; ±2 kJ/mol)

| isomer | energy |
|---|---|
| N/C=C/C1=CCCC1 | 0 |
| N=CCC1=CCCC1 | 14 |
| C1=C(C2CN2)CCC1 | 79 |
| N[C@@H]1C=C2CCC[C@H]21 | 109 |
| N/C=C/[C@H]1[C@H]2CC[C@@H]12 | 152 |

| isomer | energy |
|---|---|
| C=C1C/C(=N/C(=O)O)C(=O)N1 | 0 |
| C=C1C/C(=N/C(=O)O)C(O)=N1 | 46 |
| C=C1CC2=NC(=O)OC2(O)N1 | 73 |
| O=C(O)/N=C1\C(O)=N[C@@H]2C[C@H]12 | 95 |

| isomer | energy |
|---|---|
| CCC1=C(Cl)OC(=C=N)C1C | 0 |
| CCC1=C(Cl)O[C@@]2(C=N2)[C@H]1C | 22 |
| CCC1=C(Cl)OC2=[C-][NH2+]CC21 | 162 |

| isomer | energy |
|---|---|
| C#C/C(C)=N\C | 0 |
| C#CC(=C)NC | 28 |
| C=C1C=C1NC | 94 |
| C#C[C-](C)[NH+]=C | 108 |
| C#CC(=[CH-])[NH2+]C | 279 |

| isomer | energy |
|---|---|
| COC[C@@H]1C[C@@](C)(O)CO1 | 0 |
| COCC(CC(C)=O)OC | 29 |
| COCC(/C=C(/C)O)OC | 59 |
| C=C(O)CC(COC)OC | 69 |

| isomer | energy |
|---|---|
| CC1CCSC1=O | 0 |
| O=C1CCCCS1 | 20 |
| CC(=O)C1CCS1 | 101 |
| C=C(O)/C=C/CS | 145 |
| C=C(O)/C=C\CS | 155 |
| O=C1CC1CCS | 217 |